Computed reactions and their energies (gas phase, no zero-point energy; products apart; from a machine-learned potential, ±3 kJ/mol)

From C/C=C(\CC(C)C)OF

| product | reaction energy (kJ/mol) | kind |
|---|---|---|
| CC(C)CC(=O)C(C)F | -368 | [1,3] shift of a group |
| C/C=C(/F)OCC(C)C | -287 |  |

From C#C[C@]1(F)C[C@H]1NCF

| product | reaction energy (kJ/mol) | kind |
|---|---|---|
| C#C[C@]1(F)C[C@H]1N=C.F | 63 | loss of hydrogen fluoride |
| C#CC(C)(F)/C=N/CF | -58 |  |
| FC[NH+]1C=C=C(F)C[CH-]1 | 233 | [2,3] sigmatropic shift |
| C=C=C(F)C[C]NCF | 95 |  |
| C=C=C(F)/C=C/NCF | -64 |  |